Calculated barriers (gas phase, electronic energies; closed-shell steps only; from a machine-learned potential)

product, barrier (kcal/mol)

CN/C=C/C=C/N
CN[C@H]1C=C[C@@H]1N	37.4 ± 0.5
C/N=C/C/C=C/N	65.7 ± 0.5
C/N=C/C=C\CN	69.6 ± 0.5
CN/C=C/[C-]=C/[NH3+]	72.5 ± 0.5
NC/C=C\C1CN1	84.3 ± 0.5

S=NOC1=C[C@H]2C[C@@H]12
O=C1[C@@H]2C[C@@H]2[C@@H]1N=S	11.2 ± 2.1
N#[S+].[O-]C1=C[C@H]2C[C@@H]12	12.8 ± 2.2
S=NOC1=CCC=C1	29.4 ± 2.3

C=C1C(=N)[C@H](C)[C@@H](C)N1S
C=CC(C)C(=N)C(=C)NS	75.1 ± 0.7
C=C(C#N)N(S)C(C)CC	98.3 ± 0.8